Easiest reactions found, calculated (gas phase, no zero-point energy; products apart; machine-learned potential)

reactant: C/C(O)=C(/C)C(F)=C=CCO
product: C=C(O)/C(C)=C(F)\C=C\CO
barrier: 28 ± 1 kcal/mol
reaction energy: -16 ± 1 kcal/mol

reactant: C/C(O)=C(/C)C(F)=C=CCO
product: C[C@H](O)[C@]1(C)C(F)=C1/C=C\O
barrier: 56 ± 1 kcal/mol
reaction energy: 18 ± 1 kcal/mol

reactant: C/C(O)=C(/C)C(F)=C=CCO
product: CC(=O)C(C)C(F)=C=CCO
barrier: 62 ± 1 kcal/mol
reaction energy: -7 ± 1 kcal/mol

reactant: C/C(O)=C(/C)C(F)=C=CCO
product: C=C(O)[C@]1(C)/C(=C/CO)[C@H]1F
barrier: 68 ± 2 kcal/mol
reaction energy: 10 ± 1 kcal/mol

reactant: C/C(O)=C(/C)C(F)=C=CCO
product: C=C(O)C(C)=C=C=CCO.F
barrier: 69 ± 1 kcal/mol
reaction energy: 14 ± 1 kcal/mol

* * *

reactant: NCOC=S
product: C=N.O=CS
barrier: 23 ± 1 kcal/mol
reaction energy: 19 ± 1 kcal/mol

reactant: NCOC=S
product: C=O.NC=S
barrier: 51 ± 1 kcal/mol
reaction energy: 13 ± 1 kcal/mol

reactant: NCOC=S
product: SC1NCO1
barrier: 56 ± 1 kcal/mol
reaction energy: 24 ± 1 kcal/mol

reactant: NCOC=S
product: C=S.NC=O
barrier: 62 ± 1 kcal/mol
reaction energy: 9 ± 1 kcal/mol

* * *

reactant: C[C@H](S)OC[C@H](N)Cl
product: CC(S)OCC=N.Cl
barrier: 29 ± 1 kcal/mol
reaction energy: 17 ± 1 kcal/mol

reactant: C[C@H](S)OC[C@H](N)Cl
product: CC=S.NC(Cl)CO
barrier: 40 ± 1 kcal/mol
reaction energy: 13 ± 1 kcal/mol

reactant: C[C@H](S)OC[C@H](N)Cl
product: C=CS.NC(Cl)CO
barrier: 66 ± 1 kcal/mol
reaction energy: 16 ± 1 kcal/mol

* * *

reactant: CC(C)=C(NCO)C(S)ON
product: C=O.CC(C)C(=N)C(S)ON
barrier: 39 ± 1 kcal/mol
reaction energy: 16 ± 1 kcal/mol

reactant: CC(C)=C(NCO)C(S)ON
product: CC(C)=C(C=S)NCO.NO
barrier: 43 ± 1 kcal/mol
reaction energy: 13 ± 1 kcal/mol

reactant: CC(C)=C(NCO)C(S)ON
product: C=O.CC(C)=C(N)C(S)ON
barrier: 46 ± 1 kcal/mol
reaction energy: 19 ± 1 kcal/mol

reactant: CC(C)=C(NCO)C(S)ON
product: C=NC(=C(C)C)C(S)ON.O
barrier: 60 ± 1 kcal/mol
reaction energy: 15 ± 1 kcal/mol

reactant: CC(C)=C(NCO)C(S)ON
product: CC1(C)OCN[C@H]1[C@H](S)ON
barrier: 73 ± 1 kcal/mol
reaction energy: -7 ± 1 kcal/mol